Isomers, calculated energies in kcal/mol (electronic energies, gas phase; best shapes found; from a machine-learned potential, ±0.6 kcal/mol)

CC(=O)N(C)C/C=C\F < CC(=O)N(C)C/C=C/F < C=C1OC(CF)CN1C < C=C1OCC(F)CN1C < C=C(O)N(C)C/C=C\F < C=C1OC(CF)[CH-][NH+]1C
0.0, 0.7, 11.6, 14.0, 25.3, 74.1

---

COCN(P)[C@@]1(C)S[C@H]1CF < C=C(C(S)CF)N(P)COC < COC/[N+]([PH-])=C(/C)C(S)CF
0.0, 5.2, 14.9

---

CO/N=C/C1CC1 < C=C/C=C\NOC < CONC=C1CC1
0.0, 4.3, 23.9

---

COC(=O)C(C)=S < COC(=S)C(C)=O < C=C(OC)C(=O)S < C=C(OC)C(O)=S < COC1(C)SC1=O
0.0, 5.2, 10.1, 13.8, 17.2

---

CC1SCNC=C1S < C[C@@H]1SCN[C@@H]2S[C@H]12 < CC1SCNCC1=S < C=N/C=C(/S)C(C)S < C/C=C(S)/C=[NH+]\C[S-]
0.0, 2.7, 3.6, 14.8, 38.3

---

CC1CCC(ON)=N1 < C/C=C\CC(=N)ON < C/C=C\C=C(/N)ON < CCC1CC(ON)=N1
0.0, 13.6, 21.6, 23.1